Lowest calculated barriers found (gas phase, electronic energies; products apart; closed-shell steps only; machine-learned potential)

Start: CC=C=CCC
- C#CCC.C=C: barrier 59.6 ± 0.3 kcal/mol, reaction energy 28.1 ± 0.2 kcal/mol
- C/C=C\C1CC1: barrier 61.1 ± 2.0 kcal/mol, reaction energy -3.9 ± 0.2 kcal/mol
- CC1C=CCC1: barrier 105.6 ± 0.2 kcal/mol, reaction energy -26.6 ± 0.2 kcal/mol

---

Start: C#CC=C=CCC(=C)C
- C#CC(C#C)CC(=C)C: barrier 37.8 ± 0.4 kcal/mol, reaction energy 5.5 ± 0.4 kcal/mol
- C=C(C)/C=C\C1=CC1=C: barrier 49.1 ± 0.4 kcal/mol, reaction energy 3.0 ± 0.4 kcal/mol
- C=C=CC#CCC(=C)C: barrier 66.7 ± 0.4 kcal/mol, reaction energy -2.3 ± 0.4 kcal/mol

---

Start: C=C=CCO
- C#CC.C=O: barrier 44.1 ± 0.2 kcal/mol, reaction energy 18.0 ± 0.2 kcal/mol
- C=C/C=C/O: barrier 61.5 ± 0.2 kcal/mol, reaction energy -18.6 ± 0.2 kcal/mol
- C=CC(=C)O: barrier 65.2 ± 0.2 kcal/mol, reaction energy -20.4 ± 0.2 kcal/mol
- C#CC=C.O: barrier 69.8 ± 0.2 kcal/mol, reaction energy 11.0 ± 0.2 kcal/mol
- C=C=C=C.O: barrier 72.9 ± 0.3 kcal/mol, reaction energy 19.3 ± 0.2 kcal/mol
- C=CC1CO1: barrier 73.4 ± 0.2 kcal/mol, reaction energy -0.8 ± 0.2 kcal/mol
- C=C=C.C=O: barrier 74.7 ± 0.2 kcal/mol, reaction energy 19.4 ± 0.2 kcal/mol
- C#C/C=C\O.[H][H]: barrier 76.1 ± 0.2 kcal/mol, reaction energy 26.9 ± 0.2 kcal/mol

---

Start: C#CC=C=CC[Si](C)(C)C
- C=C1C=C1/C=C\[Si](C)(C)C: barrier 49.0 ± 0.7 kcal/mol, reaction energy 6.1 ± 0.7 kcal/mol
- C#C/C=C\C(=C)[Si](C)(C)C: barrier 60.2 ± 0.7 kcal/mol, reaction energy -12.2 ± 0.7 kcal/mol

---

Start: C=C=CCBr
- Br.C#CC=C: barrier 46.1 ± 0.3 kcal/mol, reaction energy 20.0 ± 0.4 kcal/mol
- C=CC(=C)Br: barrier 46.2 ± 2.0 kcal/mol, reaction energy -13.5 ± 0.4 kcal/mol
- C=C/C=C/Br: barrier 67.1 ± 0.3 kcal/mol, reaction energy -12.9 ± 0.4 kcal/mol
- C#C/C=C/Br.[H][H]: barrier 80.3 ± 0.4 kcal/mol, reaction energy 37.3 ± 0.3 kcal/mol

---

Start: OCCC=C=CF
- C=C/C=C\F.C=O: barrier 40.0 ± 0.5 kcal/mol, reaction energy 1.6 ± 0.5 kcal/mol
- C=C/C=C/F.C=O: barrier 41.0 ± 0.5 kcal/mol, reaction energy 2.0 ± 0.5 kcal/mol
- FCC1=CCCO1: barrier 61.0 ± 0.5 kcal/mol, reaction energy -27.4 ± 0.5 kcal/mol
- F/C=C/C1CCO1: barrier 64.2 ± 0.5 kcal/mol, reaction energy -5.7 ± 0.5 kcal/mol
- F/C=C1\CCCO1: barrier 66.9 ± 0.5 kcal/mol, reaction energy -25.4 ± 0.5 kcal/mol
- F/C=C1/CCCO1: barrier 67.5 ± 0.5 kcal/mol, reaction energy -25.4 ± 0.5 kcal/mol
- C=CC=C=CF.O: barrier 67.8 ± 0.5 kcal/mol, reaction energy 9.4 ± 0.5 kcal/mol
- C#C/C=C/CO.F: barrier 71.7 ± 0.5 kcal/mol, reaction energy 7.9 ± 0.5 kcal/mol
- C#C/C=C\CO.F: barrier 73.5 ± 0.5 kcal/mol, reaction energy 7.7 ± 0.5 kcal/mol
- FC1C=CCCO1: barrier 75.8 ± 0.5 kcal/mol, reaction energy -36.0 ± 0.5 kcal/mol
- C=O.CC=C=CF: barrier 94.3 ± 0.5 kcal/mol, reaction energy 18.9 ± 0.5 kcal/mol

---

Start: C=CCC=C=CS(C)(=O)=O
- C=CCC=C=C=S(C)(=O)O: barrier 59.6 ± 0.7 kcal/mol, reaction energy 46.0 ± 0.7 kcal/mol
- C=CCC1=CC=S(C)(=O)O1: barrier 64.0 ± 0.7 kcal/mol, reaction energy 19.2 ± 0.7 kcal/mol
- C=C/C=C\C=C/S(C)(=O)=O: barrier 71.5 ± 0.7 kcal/mol, reaction energy -16.9 ± 0.7 kcal/mol
- CC1CC=C=C=S(C)(=O)O1: barrier 72.2 ± 0.7 kcal/mol, reaction energy 46.5 ± 0.7 kcal/mol

---

Start: CC=C=CC1CCC1
- CC#C/C=C/CCC: barrier 68.3 ± 0.3 kcal/mol, reaction energy -9.0 ± 0.3 kcal/mol